Easiest reactions found, calculated (gas phase, electronic energies; products apart, ions in contact; closed-shell steps only; machine-learned potential)

CC1OCN(C)C1(C)C
* [CH]N(C)C(C)(C)C(C)O, activation energy 50 ± 1 kcal/mol; ΔE +38 ± 1 kcal/mol
* C=CC(C)(C)N(C)CO, activation energy 67 ± 1 kcal/mol; ΔE +15 ± 1 kcal/mol
* C=C(C)C(C)OCNC, activation energy 69 ± 1 kcal/mol; ΔE +17 ± 1 kcal/mol
* C=NC(C)(C)C(C)OC, activation energy 87 ± 2 kcal/mol; ΔE +14 ± 1 kcal/mol
* CCC(C)(C)N(C)C=O, activation energy 91 ± 2 kcal/mol; ΔE -15 ± 1 kcal/mol
* C[C@@H]1CN(C)CO[C@@H]1C, activation energy 112 ± 1 kcal/mol; ΔE -1 ± 1 kcal/mol

* * *

CC[C@@H]1C[C@]2(CO1)CO2
* CC[C@@H]1C[C@H](C=O)CO1, activation energy 58 ± 2 kcal/mol; ΔE -21 ± 1 kcal/mol
* CCC1C=C(CO)CO1, activation energy 61 ± 1 kcal/mol; ΔE -10 ± 1 kcal/mol
* CCC1CC(CO)=CO1, activation energy 61 ± 1 kcal/mol; ΔE -14 ± 1 kcal/mol
* CC/C=C\C1(CO)CO1, activation energy 83 ± 1 kcal/mol; ΔE +11 ± 1 kcal/mol

* * *

O=C(Br)CP
* Br.O=C=CP, activation energy 39 ± 1 kcal/mol; ΔE +26 ± 1 kcal/mol  (loss of hydrogen bromide)
* Br.O=C1CP1, activation energy 51 ± 1 kcal/mol; ΔE +38 ± 1 kcal/mol  (loss of hydrogen bromide)
* C=C=O.PBr, activation energy 53 ± 1 kcal/mol; ΔE +19 ± 1 kcal/mol  (loss of ketene)
* OC1(Br)CP1, activation energy 61 ± 1 kcal/mol; ΔE +20 ± 1 kcal/mol
* O=C(P)CBr, activation energy 65 ± 1 kcal/mol; ΔE +12 ± 1 kcal/mol
* O/C(Br)=C\P, activation energy 75 ± 1 kcal/mol; ΔE +18 ± 1 kcal/mol  ([1,3] hydrogen shift)
* PCBr.[C-]#[O+], activation energy 77 ± 2 kcal/mol; ΔE +13 ± 1 kcal/mol  (loss of carbon monoxide)

* * *

C#CSC1=CCCCO1
* [C-]1=CC2CCCOC2=[S+]1, activation energy 44 ± 1 kcal/mol; ΔE +19 ± 1 kcal/mol  (ring closure (ring of 5))
* C#CSC(=O)C=C.C=C, activation energy 49 ± 1 kcal/mol; ΔE +22 ± 1 kcal/mol  (retro-[4+2] cycloaddition)
* C=[C-]/[S+]=C1\C=CCCO1, activation energy 51 ± 1 kcal/mol; ΔE +28 ± 1 kcal/mol  ([1,6] hydrogen shift)
* C#CC1CCCOC1=S, activation energy 64 ± 1 kcal/mol; ΔE -8 ± 1 kcal/mol  ([1,3] shift of a group)
* C#CSC(=O)CCC=C, activation energy 65 ± 1 kcal/mol; ΔE -4 ± 1 kcal/mol

* * *

CC(Br)C(C)(N)N
* Br.C=CC(C)(N)N, activation energy 49 ± 1 kcal/mol; ΔE +25 ± 1 kcal/mol  (loss of hydrogen bromide)
* CC(=N)C(C)Br.N, activation energy 56 ± 1 kcal/mol; ΔE +13 ± 1 kcal/mol  (loss of ammonia)
* CC(C)C(N)=[NH2+].[Br-], activation energy 63 ± 1 kcal/mol; ΔE -8 ± 1 kcal/mol  (loss of bromide)
* CC(=N)N.CCBr, activation energy 72 ± 1 kcal/mol; ΔE +11 ± 1 kcal/mol
* C.CC(Br)C(=N)N, activation energy 90 ± 1 kcal/mol; ΔE +8 ± 1 kcal/mol  (loss of methane)

* * *

N=NC1=CC1(F)NS
* [NH-]N=C=C/C(F)=[NH+]/S, activation energy 19 ± 1 kcal/mol; ΔE -22 ± 1 kcal/mol  (ring opening)
* C=C(N=N)/C(F)=[NH+]\[S-], activation energy 25 ± 1 kcal/mol; ΔE -31 ± 1 kcal/mol
* F.N=NC1=CC/1=N\S, activation energy 36 ± 1 kcal/mol; ΔE +14 ± 1 kcal/mol  (loss of hydrogen fluoride)